Lowest calculated barriers found (gas phase, no zero-point energy; relative to separate molecules; ±0.7 kcal/mol)

reactant: CN(C)/C=C/C(=O)O.O=CO
product: CN(C)C(CC(=O)O)OC=O
barrier: 16 kcal/mol
reaction energy: -9 kcal/mol

reactant: CN(C)/C=C/C(=O)O.O=CO
product: CN(C)CC(C(=O)O)C(=O)O
barrier: 100 kcal/mol
reaction energy: -13 kcal/mol

reactant: CN(C)/C=C/F.O=CO
product: CN(C)C(CF)OC=O
barrier: 13 kcal/mol
reaction energy: -18 kcal/mol

reactant: CN(C)/C=C/F.O=CO
product: CN(C)[C@H](O)[C@H](F)C=O
barrier: 31 kcal/mol
reaction energy: -4 kcal/mol

reactant: CN(C)/C=C/F.O=CO
product: CN(C)/C(=C/F)C(O)O
barrier: 74 kcal/mol
reaction energy: 1 kcal/mol

reactant: CO/C=C/N(C)C.O=CO
product: COCC(OC=O)N(C)C
barrier: 18 kcal/mol
reaction energy: -15 kcal/mol